[1,3] hydrogen shift, calculated (electronic energies, gas phase; closed-shell steps only)

barrier, reaction energy in kJ/mol
C/N=C/S | CNC=S | 117 ± 1 | -49 ± 1
OC/N=C/S | OCNC=S | 124 ± 2 | -55 ± 1
N#CCC/N=C/O | N#CCCNC=O | 151 ± 2 | -50 ± 2
O=S(=O)(O)OCCCCBr | O=S(=O)([O-])[OH+]CCCCBr | 163 ± 3 | 62 ± 3
FC(F)(F)O/C=N/CS | FC(F)(F)O/C=[NH+]/C[S-] | 165 ± 3 | 141 ± 3
CCC(CPN)C(O)=C=N | CCC(CPN)C(=O)C=N | 195 ± 3 | -105 ± 3
[O-]C(F)C(F)F | OC(F)[C-](F)F | 195 ± 2 | 143 ± 2
C=C(C)/C=N/CNC(C)=O | C=C(C)/C=N/C/N=C(\C)O | 197 ± 3 | 58 ± 3
CCC1(N)C(Br)C12[BH2-][NH+]2CN | CC[C@@]1(N)[C@H](Br)[C@]12[BH2-]N2C[NH3+] | 197 ± 3 | 140 ± 3
C=NCS(C)=O | C=N[CH-][S+](C)O | 199 ± 2 | 100 ± 2
C=C1NOCSC1(C)Cl | CC1=NOCSC1(C)Cl | 218 ± 3 | -66 ± 3
N#CC/C=N/CC1CC1 | N#C/C=C\NCC1CC1 | 248 ± 3 | -18 ± 3
C/C=C(/N)P | CCC(N)=P | 256 ± 1 | -27 ± 1
C/C=N/C | C=CNC | 285 ± 1 | 19 ± 1
CS(=O)(=O)OCCCCCl | C=S(=O)(O)OCCCCCl | 289 ± 3 | 203 ± 3
O=C(O)C/C=N/CO | OC/N=C/C=C(O)O | 291 ± 2 | 43 ± 2
C/C=C(/N)P | C/[C-]=C(/[NH3+])P | 295 ± 2 | 276 ± 1
COCC(CBr)/C(Cl)=N\N | COC[C@@H](CBr)[C@@H](Cl)N=N | 302 ± 3 | 24 ± 3
CC(=O)N/C=N/C[SiH3] | C=C(O)N/C=N/C[SiH3] | 302 ± 2 | 87 ± 2
CO/C=N/CC(=O)O | CO/C=N/C=C(O)O | 303 ± 2 | 82 ± 2
CSC/N=C/OC(C)=O | C=C(O)O/C=N/CSC | 320 ± 3 | 97 ± 3
CO[C@@H]1O[C@@H](C)CCC1=O | COC1=C(O)CCC(C)O1 | 333 ± 2 | 41 ± 2
O=CCCCCC(=O)OO | O=CCCC/C=C(\O)OO | 336 ± 2 | 120 ± 2
CNC1=N[SiH2]CC1 | CNC1=CC[SiH2]N1 | 355 ± 2 | 44 ± 2
O=C1CC2=C1SCC2(F)Cl | OC1=CC2=C1SCC2(F)Cl | 388 ± 3 | 183 ± 3